[R]COC(=O)OC with vinyl alcohol (addition): computed barriers against R (gas phase, no zero-point energy; relative to separate molecules; lowest routes found)

R = ethyl: C=CO.CCCOC(=O)OC → CCCOC(O)(CC=O)OC

| R | barrier (kJ/mol) | reaction energy (kJ/mol) |
|---|---|---|
| fluoro | 114 ± 3 | -20 ± 3 |
| methoxymethyl | 121 ± 2 | -5 ± 2 |
| fluoromethyl | 122 ± 3 | -10 ± 3 |
| hydroxymethyl | 122 ± 2 | -15 ± 2 |
| ethyl | 123 ± 2 | -9 ± 2 |
| H | 123 ± 2 | -11 ± 2 |
| methylsulfinyl | 127 ± 4 | -27 ± 4 |
| aminomethyl | 128 ± 3 | -5 ± 3 |
| dimethylphosphino | 129 ± 4 | -3 ± 4 |
| dihydroxyboryl | 130 ± 4 | -13 ± 4 |
| mercapto | 135 ± 3 | -12 ± 3 |